Calculated reactions, lowest barriers found (gas phase, electronic energies; products apart; ±0.6 kcal/mol)

product, barrier, reaction energy (kcal/mol)

# C=C(F)C(O)(OC)OC
C=C(F)C(=O)OC.CO	38.3	-0.3  (loss of methanol)
C=O.CO/C(O)=C(/C)F	53.3	21.4  (loss of formaldehyde)
C=O.CO/C(O)=C(\C)F	55.5	20.4  (loss of formaldehyde)
COC1(OC)OC1(C)F	64.5	6.5
C=CF.COC(=O)OC	67.0	-6.7
C=C(OC)C(=O)OC.F	73.7	-8.8  (loss of hydrogen fluoride)
C#CC(O)(OC)OC.F	75.7	29.8  (loss of hydrogen fluoride)